Calculated reaction path (gas phase, electronic energies; machine-learned potential, ±3 kJ/mol)

N/C(F)=C\[SiH3] → N=C(F)C=[SiH2].[H][H] (loss of hydrogen)

11
reactant, positions in Å
N -0.4 1.3 1.1
C -0.2 -0.1 1.2
F -0.3 -0.5 2.4
C 0.0 -0.9 0.2
Si 0.2 -0.5 -1.6
H -0.1 1.8 1.9
H -0.1 1.7 0.3
H 0.0 -2.0 0.5
H -1.0 -0.8 -2.4
H 0.4 1.0 -1.7
H 1.4 -1.2 -2.2

11
transition state, 224 kJ/mol above the reactant
N -0.7 1.0 0.8
C -0.3 -0.1 1.2
F -0.2 -0.4 2.5
C 0.2 -1.1 0.3
Si 0.1 -0.6 -1.4
H -1.0 1.6 1.6
H 0.4 1.4 -0.5
H 0.7 -1.9 0.6
H -1.1 0.1 -2.0
H 0.9 1.2 -1.1
H 0.9 -1.2 -2.4

11
product, +188 kJ/mol relative to the reactant
N -1.0 0.8 1.0
C -0.4 -0.3 1.2
F -0.2 -0.7 2.5
C 0.2 -1.1 0.2
Si -0.0 -0.9 -1.5
H -1.3 1.3 1.8
H 0.7 2.2 -0.6
H 0.8 -2.0 0.6
H -0.8 0.1 -2.1
H 1.2 2.4 -1.0
H 0.6 -1.9 -2.4

Bond lengths, start to saddle to product (Å; atoms in order): N1–H7 1.01, 1.72, 2.62; Si5–H10 1.48, 1.98, 3.62; H7–H10 2.18, 0.82, 0.74


CBOC1=NO[SiH2]C1C → CBOC1=C(C)[SiH2][OH+][N-]1 (hydrogen shift)

19
reactant, positions in Å
C 1.5 -2.4 -2.0
B 0.8 -1.7 -0.8
O -0.0 -0.7 -1.0
C -0.8 -0.1 0.0
N -1.5 -0.9 0.7
O -2.2 -0.2 1.7
Si -1.8 1.4 1.8
C -0.7 1.3 0.3
C 0.7 1.9 0.3
H 2.5 -2.4 -1.9
H 1.1 -3.4 -2.1
H 1.2 -1.9 -3.0
H 1.0 -2.1 0.3
H -0.9 1.6 3.0
H -2.9 2.2 1.8
H -1.3 1.8 -0.6
H 0.7 3.0 0.5
H 1.2 1.7 -0.6
H 1.3 1.5 1.2

19
transition state, 273 kJ/mol above the reactant
C 2.1 -2.4 -1.3
B 1.0 -1.8 -0.3
O 0.4 -0.7 -0.7
C -0.6 -0.1 -0.0
N -1.6 -0.9 0.5
O -2.6 0.1 1.0
Si -1.6 1.3 1.8
C -0.8 1.3 0.2
C 0.2 2.3 -0.5
H 3.1 -2.4 -0.9
H 1.8 -3.5 -1.4
H 2.1 -1.9 -2.3
H 0.9 -2.1 0.8
H -0.9 0.6 2.9
H -2.4 2.4 2.2
H -2.3 0.9 0.1
H -0.2 3.3 -0.5
H 0.3 2.0 -1.6
H 1.2 2.2 -0.1

19
product, +200 kJ/mol relative to the reactant
C 1.8 -2.1 -2.0
B 0.9 -1.6 -0.9
O 0.2 -0.5 -1.1
C -0.6 0.0 -0.1
N -1.7 -0.8 0.1
O -2.5 -0.1 1.3
Si -1.7 1.4 1.7
C -0.3 1.2 0.6
C 0.9 1.9 0.4
H 2.8 -2.1 -1.8
H 1.5 -3.2 -2.2
H 1.6 -1.6 -3.0
H 0.9 -2.1 0.2
H -1.6 1.4 3.2
H -2.7 2.5 1.4
H -3.4 -0.1 1.0
H 0.8 3.0 0.4
H 1.4 1.6 -0.5
H 1.7 1.8 1.2

Bond lengths, start to saddle to product (Å; atoms in order): C8–H16 1.09, 1.66, 3.31; O6–H16 3.23, 1.18, 0.96


N#C[C@H](N)[C@H](CO)[SiH2]N → C=C([SiH2]N)C(N)C#N.O (loss of water)

20
reactant, positions in Å
N -2.5 -1.3 -0.4
C -1.4 -1.2 -0.6
C 0.0 -0.9 -0.9
N 0.7 -2.2 -1.1
C 0.6 0.1 0.1
C 0.5 -0.4 1.6
O 1.3 -1.6 1.7
Si -0.3 1.8 0.0
N -1.1 2.0 -1.5
H 0.0 -0.4 -1.9
H 1.6 -2.0 -1.5
H 1.0 -2.5 -0.1
H 1.6 0.3 -0.1
H -0.6 -0.6 1.8
H 0.8 0.4 2.3
H 1.2 -1.9 2.6
H -1.2 1.9 1.2
H 0.7 2.9 0.1
H -1.1 2.8 -2.0
H -2.0 1.5 -1.7

20
transition state, 262 kJ/mol above the reactant
N -2.5 -1.0 -1.6
C -1.4 -1.0 -1.4
C 0.0 -0.8 -1.1
N 0.6 -2.2 -1.0
C 0.2 -0.0 0.2
C -0.1 -0.8 1.5
O 1.5 -1.1 1.9
Si -0.0 1.8 0.2
N -1.1 2.2 -1.0
H 0.5 -0.2 -1.9
H 0.5 -2.7 -1.8
H 1.6 -2.1 -0.8
H 1.5 -0.4 1.0
H -0.5 -1.8 1.4
H -0.5 -0.2 2.3
H 1.8 -0.6 2.7
H -0.5 2.1 1.6
H 1.2 2.6 -0.1
H -1.1 3.1 -1.4
H -2.0 1.7 -1.2

20
product, +24 kJ/mol relative to the reactant
N -2.3 -0.9 -2.3
C -1.3 -0.9 -1.6
C -0.1 -0.9 -0.8
N 0.3 -2.3 -0.5
C -0.4 -0.1 0.5
C -0.5 -0.7 1.7
O 2.7 -0.9 0.7
Si -0.5 1.8 0.4
N -1.2 2.2 -1.1
H 0.7 -0.3 -1.4
H 0.3 -2.8 -1.3
H 1.2 -2.2 -0.1
H 2.1 -0.4 1.3
H -0.5 -1.7 1.8
H -0.8 -0.1 2.5
H 3.6 -0.7 1.0
H -1.1 2.2 1.6
H 0.9 2.4 0.3
H -1.1 3.1 -1.6
H -2.1 1.8 -1.4

Bond lengths, start to saddle to product (Å; atoms in order): C5–H13 1.09, 1.54, 2.63; C6–O7 1.43, 1.70, 3.39; O7–H13 2.61, 1.17, 0.96